Lowest calculated barriers found (gas phase, electronic energies; closed-shell steps only; ±3 kJ/mol)

Reactions of CC(/C(=C/Br)CN)N(C)N

| product | barrier (kJ/mol) | reaction energy (kJ/mol) |
|---|---|---|
| CN(N)[C@H]1C[C@@]1(CN)CBr | 338 | 10 |